[R]C=CO with ethanol (addition): calculated barriers against R (gas phase, no zero-point energy; relative to separate molecules; closed-shell steps only; lowest routes found)

R = hydroxymethyl: CCO.O/C=C\CO → CCOC(CO)CO

R,barrier / kcal/mol,reaction energy / kcal/mol
2-hydroxyethyl,63.1 ± 0.4,-11.6 ± 0.4
H,62.9 ± 0.2,-13.9 ± 0.2
carboxy,72.5 ± 0.4,-2.2 ± 0.4
methoxymethyl,64.5 ± 0.4,-11.7 ± 0.4
chloro,65.4 ± 0.5,-17.8 ± 0.5
fluoromethyl,63.7 ± 0.6,-13.7 ± 0.6
hydroxymethyl,60.8 ± 0.3,-13.4 ± 0.3